Calculated relative energies of isomers, kJ/mol (gas phase, electronic energies; best shapes found; from a machine-learned potential, ±2 kJ/mol)

isomer,energy
BrC1=C(Br)SCC1,0
C=C(CBr)C(=S)Br,45
C=C/C(Br)=C(\S)Br,75
S=C=C(Br)CCBr,76
S=C1CCC1(Br)Br,77
S=C(Br)C1(Br)CC1,91
Br[C@@]12CC[C@]1(Br)S2,94
BrC1(Br)SC12CC2,140

isomer,energy
CC(=O)Sc1cccc[nH+]1,0
CC(=O)[n+]1ccccc1S,72
CC(=O)[SH+]c1ccccn1,164